Isomers, calculated energies in kcal/mol (gas phase, no zero-point energy; best shapes found)

| isomer | energy |
|---|---|
| CCC1=NOC(O)C1 | 0.0 |
| CC/C(CC=O)=N/O | 9.2 ± 0.6 |
| C=C(CC)NOC=O | 13.1 ± 0.6 |
| CCC(CC=O)N=O | 26.9 ± 0.6 |

---

| isomer | energy |
|---|---|
| SN1CSCCP1 | 0.0 |
| CC1PN(S)CS1 | 0.7 ± 0.5 |
| CC1SCN(P)S1 | 5.5 ± 0.5 |
| PN(S)CCC=S | 25.1 ± 0.5 |
| C=CSCN(P)S | 26.5 ± 0.5 |

---

| isomer | energy |
|---|---|
| C=CN1CCN[C@@H]1[C@@H](C)[SiH3] | 0.0 |
| C=CN1CCN[C@H](C)[C@H]1[SiH3] | 2.4 ± 0.7 |
| C/C=N\CC/N=C/C(C)[SiH3] | 4.0 ± 0.7 |
| C/C=N\CCN/C=C(\C)[SiH3] | 4.4 ± 0.7 |

---

| isomer | energy |
|---|---|
| C=C1C=C[SiH2]O1 | 0.0 |
| O=C=CC1C[SiH2]1 | 55.0 ± 0.4 |
| [C]1C=CC[SiH2]O1 | 55.2 ± 0.4 |
| C1=C2O[SiH2]CC12 | 59.8 ± 0.4 |
| C1[SiH-][O+]=C2CC12 | 79.2 ± 2.1 |

---

| isomer | energy |
|---|---|
| CCO/N=C/C(N)=O | 0.0 |
| CCO/N=C/C(=N)O | 11.5 ± 0.6 |
| CCON=C=C(N)O | 46.4 ± 0.6 |

---

| isomer | energy |
|---|---|
| C=CC(=C)CC(=[NH2+])O | 0.0 |
| [CH2+]/C=C(\C)CC(N)=O | 14.3 ± 0.6 |
| C=CC1(C)CC(=O)[NH2+]1 | 14.9 ± 0.6 |